Calculated reaction energies (electronic energies, gas phase; reactants and products apart; ±0.6 kcal/mol)

C=NC/C=C/C.OC(=S)N1CO1
* C=NCC(CC)SC(=O)N1CO1, ΔE = -29.2 kcal/mol


C#CC(O)C(C)(C)Cl
* C#CC(O)C(=C)C.Cl, ΔE = 22.8 kcal/mol
* C#CC(O)=C(C)C.Cl, ΔE = 13.5 kcal/mol
* C#CC(C)(C)C=O.Cl, ΔE = 10.2 kcal/mol
* C=C(C)Cl.C=C=CO, ΔE = 26.3 kcal/mol
* CC(C)(Cl)C=C=CO, ΔE = -1.3 kcal/mol
* C=C1OC1C(C)(C)Cl, ΔE = 2.7 kcal/mol
* C#CC=O.CC(C)Cl, ΔE = 18.7 kcal/mol


CC(=O)O.CC(=O)OC(=O)CS
* C=C(O)OC(C)(O)OC(=O)CS, ΔE = 20.1 kcal/mol